Computed reactions, easiest found (electronic energies, gas phase; products apart; closed-shell steps only; machine-learned potential)

From C#CC(=C\N(C)C=C)/N=C\Cl
  CN1[C@@H]2C=C=C(/N=C\Cl)[C@H]1C2   Ea = 61.7 ± 2.1 kcal/mol; energy change 28.4 ± 0.8 kcal/mol
  C#C.C#CC(/C=N\C)/N=C\Cl   Ea = 86.2 ± 0.8 kcal/mol; energy change 45.9 ± 0.8 kcal/mol  (loss of acetylene)

From C[C@@H](C=S)[C@@H](F)C=S
  C/C=C/SS/C=C/F   Ea = 17.6 ± 0.6 kcal/mol; energy change -3.6 ± 0.6 kcal/mol  ([3,3] sigmatropic shift)
  C=CC=S.F/C=C/S   Ea = 42.1 ± 0.6 kcal/mol; energy change 23.1 ± 0.6 kcal/mol
  CC1CSSC=C1F   Ea = 45.2 ± 0.6 kcal/mol; energy change -24.8 ± 0.6 kcal/mol
  CC=C=S.F/C=C/S   Ea = 56.0 ± 0.6 kcal/mol; energy change 26.2 ± 0.6 kcal/mol
  C/C(C=S)=C/C=S.F   Ea = 57.1 ± 0.6 kcal/mol; energy change 1.3 ± 0.6 kcal/mol  (loss of hydrogen fluoride)
  CC(C=S)/C(F)=C\S   Ea = 61.4 ± 0.6 kcal/mol; energy change -1.1 ± 0.6 kcal/mol  ([1,3] hydrogen shift)

From C=C1CN=C(CCC)S1
  CCCC#N.S=C1CC1   Ea = 67.3 ± 0.6 kcal/mol; energy change 42.8 ± 0.6 kcal/mol
  CCCC1=N[C@@H]2C[C@@H]2S1   Ea = 70.3 ± 2.1 kcal/mol; energy change 7.5 ± 0.6 kcal/mol
  CCC=C=NCC(C)=S   Ea = 73.0 ± 0.6 kcal/mol; energy change 32.6 ± 0.6 kcal/mol
  [C-]#[N+]CC(=C)SCCC   Ea = 103.1 ± 0.6 kcal/mol; energy change 30.0 ± 0.6 kcal/mol

From CC(C)C#CC(F)Cl
  CC(C)C(Cl)=C=CF   Ea = 50.4 ± 0.6 kcal/mol; energy change 1.0 ± 0.6 kcal/mol  ([1,3] shift of a group)
  CC(C)=C=C=CF.Cl   Ea = 55.0 ± 0.6 kcal/mol; energy change 22.4 ± 0.6 kcal/mol  (loss of hydrogen chloride)
  CC(C)C(F)=C=CCl   Ea = 63.6 ± 0.6 kcal/mol; energy change -0.1 ± 0.6 kcal/mol  ([1,3] shift of a group)
  CC(C)C1=C(Cl)C1F   Ea = 65.3 ± 2.1 kcal/mol; energy change 9.8 ± 0.6 kcal/mol
  CC(C)=C=C=CCl.F   Ea = 71.0 ± 0.6 kcal/mol; energy change 15.1 ± 0.6 kcal/mol  (loss of hydrogen fluoride)
  CC(C)C1=C(F)C1Cl   Ea = 77.1 ± 2.1 kcal/mol; energy change 15.9 ± 0.6 kcal/mol
  CCCC#CC(F)Cl   Ea = 118.2 ± 0.6 kcal/mol; energy change 0.7 ± 0.6 kcal/mol